Computed activation energies (electronic energies, gas phase)

ClCC/[CH:2]=N/C=[NH:1] → ClCC[CH:2]1N=C[NH:1]1 (ring closure (ring of 4)): formed N1–C2; Ea = 1.52 ± 0.02 eV

Cl[CH2:3]C/[CH:2]=N/C=[NH:1] → Cl[C@@H:3]1C[C@H:2]1/N=C\[NH2:1] (rearrangement): broken C3–H4; formed N1–H4, C2–C3; Ea = 2.13 ± 0.02 eV

N=C/N=C/[CH2:1][CH2:2][Cl:3] → N=C/N=C/[CH:1]=[CH2:2].[ClH:3] (loss of hydrogen chloride): broken C1–H4, C2–Cl3; formed Cl3–H4; Ea = 2.60 ± 0.02 eV

N=C/[N:1]=C/[CH2:2]CCl → N=C[NH:1]/C=[CH:2]/CCl ([1,3] hydrogen shift): broken C2–H3; formed N1–H3; Ea = 2.87 ± 0.02 eV

Cl[CH2:3][CH2:2]/C=N/C=[NH:1] → Cl[CH2:3][NH:1]/C=N\C=[CH2:2] ([1,5] shift of a group): broken C2–C3; formed N1–C3; Ea = 3.47 ± 0.09 eV